Calculated reaction path (gas phase, no zero-point energy; ±3 kJ/mol)

C=C(Cl)/C(C(C)=O)=C(\N)NO → C=C(Cl)C(/C(N)=N/O)=C(\C)O ([1,5] hydrogen shift)

20
reactant, positions in Å
C 1.934 0.219 -1.626
C 0.674 0.516 -1.307
Cl -0.150 1.741 -2.265
C -0.082 -0.039 -0.176
C -1.236 -0.877 -0.383
C -1.638 -1.212 -1.798
O -1.924 -1.324 0.547
C 0.294 0.350 1.107
N 1.304 1.214 1.357
N -0.310 -0.198 2.196
O -0.223 0.580 3.365
H 2.450 0.712 -2.437
H 2.452 -0.539 -1.056
H -2.128 -2.182 -1.792
H -2.351 -0.467 -2.150
H -0.793 -1.219 -2.482
H 1.681 1.717 0.576
H 1.307 1.653 2.260
H -1.239 -0.580 1.988
H 0.165 -0.020 4.006

20
transition state, 15 kJ/mol above the reactant
C 1.976 0.203 -1.651
C 0.719 0.509 -1.328
Cl -0.102 1.734 -2.294
C -0.033 -0.029 -0.189
C -1.161 -0.835 -0.346
C -1.653 -1.223 -1.708
O -1.843 -1.264 0.653
C 0.311 0.411 1.130
N 1.281 1.318 1.363
N -0.374 -0.115 2.125
O -0.190 0.521 3.365
H 2.487 0.685 -2.470
H 2.492 -0.554 -1.079
H -2.122 -2.201 -1.648
H -2.403 -0.501 -2.036
H -0.852 -1.236 -2.443
H 1.659 1.818 0.580
H 1.306 1.741 2.272
H -1.287 -0.733 1.670
H -0.022 -0.206 3.971

20
product, -20 kJ/mol relative to the reactant
C 1.740 -0.153 -1.862
C 0.775 0.534 -1.256
Cl 0.415 2.157 -1.838
C -0.041 0.066 -0.125
C -0.989 -0.891 -0.321
C -1.331 -1.505 -1.636
O -1.735 -1.391 0.666
C 0.216 0.655 1.196
N 1.206 1.584 1.327
N -0.469 0.222 2.208
O -0.079 0.895 3.390
H 2.280 0.246 -2.706
H 1.986 -1.139 -1.495
H -0.970 -2.533 -1.667
H -2.415 -1.536 -1.729
H -0.906 -0.957 -2.470
H 1.446 2.116 0.509
H 1.203 2.090 2.196
H -1.464 -0.945 1.505
H -0.679 0.532 4.043

Changing bonds at start, saddle and product (Å; atoms numbered as listed): N10–H19 1.02, 1.19, 1.69; O7–H19 1.76, 1.28, 0.99


CCOC#C[C@@]1(Cl)[C@@H]2CN21 → C=C.O=C=C[C@@]1(Cl)[C@@H]2CN21 (loss of ethylene)

18
reactant, positions in Å
C -1.670 2.653 0.649
C -0.926 2.092 1.835
O 0.450 1.770 1.495
C 0.569 0.800 0.644
C 0.691 -0.106 -0.141
C 0.880 -1.161 -1.096
Cl 0.858 -0.546 -2.777
C 1.708 -2.318 -0.753
C 1.058 -3.270 -1.654
N 0.193 -2.421 -0.791
H -2.694 2.884 0.942
H -1.701 1.930 -0.162
H -1.195 3.565 0.293
H -0.829 2.816 2.637
H -1.396 1.186 2.218
H 2.278 -2.473 0.147
H 1.036 -4.310 -1.358
H 1.058 -3.072 -2.717

18
transition state, 137 kJ/mol above the reactant
C -1.337 2.105 0.517
C -0.880 2.423 1.811
O 0.691 1.186 2.229
C 0.785 0.466 1.255
C 0.487 0.039 0.114
C 0.599 -0.897 -0.976
Cl 0.541 -0.055 -2.559
C 1.380 -2.123 -0.823
C 0.668 -2.915 -1.828
N -0.140 -2.160 -0.835
H -2.315 1.644 0.453
H -0.605 1.153 0.165
H -1.126 2.832 -0.259
H -0.221 3.260 1.973
H -1.390 2.040 2.680
H 1.965 -2.425 0.029
H 0.609 -3.982 -1.676
H 0.655 -2.572 -2.854

18
product, -61 kJ/mol relative to the reactant
C -1.817 2.861 0.946
C -1.082 2.778 2.053
O 1.501 0.673 1.681
C 0.833 0.364 0.785
C 0.086 -0.005 -0.234
C 0.555 -1.048 -1.166
Cl 0.807 -0.376 -2.811
C 1.373 -2.165 -0.701
C 0.972 -3.116 -1.741
N -0.096 -2.350 -1.044
H -2.783 2.381 0.874
H -0.853 0.500 -0.386
H -1.475 3.418 0.084
H -0.119 3.261 2.129
H -1.424 2.225 2.917
H 1.760 -2.343 0.290
H 0.957 -4.166 -1.486
H 1.172 -2.874 -2.776

Changing bonds at start, saddle and product (Å; atoms numbered as listed): C1–H12 1.09, 1.25, 2.88; C2–O3 1.45, 2.04, 3.35; C5–H12 3.14, 1.56, 1.08


Cc1ccc(C2C=CCOO2)cc1 → Cc1ccc(C(O)/C=C\C=O)cc1

25
reactant, positions in Å
C -3.177 -0.525 -2.374
C -3.004 -1.376 -1.155
C -2.312 -0.912 -0.118
C -1.608 0.413 -0.202
O -1.524 0.831 -1.567
O -2.884 0.829 -2.084
C -0.179 0.354 0.265
C 0.674 -0.649 -0.190
C 2.004 -0.676 0.212
C 2.512 0.290 1.079
C 3.953 0.272 1.505
C 1.650 1.286 1.537
C 0.322 1.322 1.131
H -2.565 -0.877 -3.209
H -4.222 -0.505 -2.691
H -3.473 -2.351 -1.134
H -2.215 -1.474 0.802
H -2.147 1.173 0.372
H 0.295 -1.405 -0.865
H 2.658 -1.458 -0.154
H 4.477 -0.580 1.079
H 4.463 1.179 1.180
H 4.040 0.219 2.590
H 2.024 2.046 2.211
H -0.331 2.108 1.486

25
transition state, 185 kJ/mol above the reactant
C -3.608 -0.400 -2.291
C -3.167 -1.147 -1.057
C -2.266 -0.716 -0.173
C -1.484 0.570 -0.255
O -1.259 1.043 -1.528
O -4.281 0.766 -2.036
C -0.044 0.405 0.220
C 0.721 -0.668 -0.227
C 2.039 -0.805 0.193
C 2.619 0.128 1.050
C 4.042 -0.017 1.509
C 1.848 1.212 1.475
C 0.534 1.359 1.055
H -2.726 -0.063 -2.865
H -4.184 -1.040 -2.969
H -3.675 -2.082 -0.854
H -2.086 -1.301 0.721
H -1.959 1.335 0.374
H 0.281 -1.395 -0.897
H 2.625 -1.647 -0.153
H 4.505 -0.904 1.082
H 4.635 0.850 1.217
H 4.093 -0.097 2.595
H 2.283 1.948 2.138
H -0.052 2.207 1.385

25
product, -222 kJ/mol relative to the reactant
C -3.535 -0.953 -2.085
C -3.292 -0.969 -0.631
C -2.488 -0.183 0.100
C -1.550 0.914 -0.299
O -1.646 1.174 -1.690
O -4.250 -1.794 -2.597
C -0.137 0.553 0.111
C 0.505 -0.536 -0.474
C 1.802 -0.866 -0.105
C 2.487 -0.126 0.859
C 3.893 -0.472 1.260
C 1.837 0.961 1.441
C 0.541 1.300 1.069
H -0.947 1.793 -1.914
H -3.069 -0.167 -2.684
H -3.865 -1.728 -0.114
H -2.465 -0.366 1.168
H -1.842 1.807 0.267
H -0.017 -1.124 -1.218
H 2.289 -1.716 -0.566
H 4.227 -1.390 0.780
H 4.580 0.327 0.978
H 3.970 -0.604 2.338
H 2.351 1.550 2.191
H 0.053 2.151 1.530

Bond lengths, start to saddle to product (Å; atoms in order): C1–H14 1.09, 1.10, 3.78; O5–O6 1.46, 3.08, 4.05; O5–H14 2.59, 2.27, 0.96